Easiest reactions found, calculated (electronic energies, gas phase; reactants and products apart; closed-shell steps only)

**C#[N+][O-].CSC(=O)C[N+](=O)[O-]**
→ C#N.CS(=O)C(=O)C[N+](=O)[O-]: energy change -24.8 ± 0.8 kcal/mol; Ea = 46.9 ± 0.8 kcal/mol

**CSC(=O)CC(N)=O.Oc1ccccc1**
→ CSC(=O)C[C@@](N)(O)[C@@H]1C=CC=CC1=O: energy change 18.0 ± 1.1 kcal/mol; Ea = 42.3 ± 1.1 kcal/mol
→ CSC(=O)CC(=O)NC1CC=CC=C1O: energy change 9.6 ± 1.1 kcal/mol; Ea = 81.4 ± 1.1 kcal/mol

**C#C[C@@](C)(O)[C@H](C)CC**
→ C=C=C(C)O.C=CCC: energy change 22.3 ± 0.4 kcal/mol; Ea = 61.8 ± 0.4 kcal/mol
→ C#C.CCC(C)C(C)=O: energy change 10.7 ± 0.4 kcal/mol; Ea = 76.4 ± 0.4 kcal/mol
→ C=C1O[C@@]1(C)[C@H](C)CC: energy change -0.6 ± 0.4 kcal/mol; Ea = 78.3 ± 0.4 kcal/mol
→ C=C1CC[C@@H](C)[C@]1(C)O: energy change -32.3 ± 0.4 kcal/mol; Ea = 79.8 ± 0.4 kcal/mol
→ C#CC(C)=O.CCCC: energy change 11.9 ± 0.4 kcal/mol; Ea = 90.2 ± 0.4 kcal/mol
→ C.C#CC(=O)C(C)CC: energy change 8.4 ± 0.4 kcal/mol; Ea = 90.9 ± 0.4 kcal/mol

**C=C(C)C(=C=O)C(=C)CCC**
→ C=C.C=C(C)C(=C=O)C(=C)C: energy change 25.8 ± 0.4 kcal/mol; Ea = 58.1 ± 0.4 kcal/mol

**C/C(=C\Cl)C(C)(C)CC=O**
→ C=C1[C@@H](Cl)[C@@H](O)CC1(C)C: energy change -10.4 ± 0.7 kcal/mol; Ea = 42.3 ± 0.7 kcal/mol
→ C=C1C(Cl)OCCC1(C)C: energy change -4.5 ± 0.7 kcal/mol; Ea = 60.5 ± 0.7 kcal/mol
→ C=C=O.CC(C)=C(C)CCl: energy change 19.9 ± 0.7 kcal/mol; Ea = 68.6 ± 0.8 kcal/mol
→ C/C(=C\Cl)C(C)(C)/C=C/O: energy change 7.2 ± 0.7 kcal/mol; Ea = 69.2 ± 0.7 kcal/mol
→ CC1(C)CC(O)C/C1=C\Cl: energy change -9.2 ± 0.7 kcal/mol; Ea = 75.9 ± 0.7 kcal/mol
→ C/C=C\Cl.CC(C)=CC=O: energy change 18.4 ± 0.7 kcal/mol; Ea = 95.2 ± 0.7 kcal/mol

**C=COC.CSC(=O)CC(F)(F)F**
→ COC(C)O/C(=C\C(F)(F)F)SC: energy change 1.0 ± 0.9 kcal/mol; Ea = 34.5 ± 0.9 kcal/mol
→ COCCO/C(=C\C(F)(F)F)SC: energy change 8.9 ± 0.9 kcal/mol; Ea = 51.6 ± 0.9 kcal/mol
→ CCC(OC)OC(=S)CC(F)(F)F: energy change -15.8 ± 0.9 kcal/mol; Ea = 76.5 ± 0.9 kcal/mol

**C=CC(=C)OC.CCC(=O)SC**
→ CCC(=O)SCC/C=C(\C)OC: energy change -22.4 ± 0.8 kcal/mol; Ea = 53.5 ± 2.2 kcal/mol

**CN.CSC(=O)CCC(C)=O**
→ CNC(C)(O)CCC(=O)SC: energy change -8.6 ± 0.8 kcal/mol; Ea = 31.6 ± 0.8 kcal/mol
→ CCC(C)=O.CNC(=O)SC: energy change -9.3 ± 0.8 kcal/mol; Ea = 75.6 ± 0.8 kcal/mol